Calculated reactions, lowest barriers found (electronic energies, gas phase; products apart; ±0.03 eV)

{
  "reactant": "C#CO/N=C/CCC",
  "reactions_ev": [
    {
      "product": "C=C=O.CCCC#N",
      "reaction_energy": -2.89,
      "barrier": 0.42,
      "type": "loss of ketene"
    }
  ]
}